Isomers, calculated energies in kcal/mol (gas phase, no zero-point energy; best shapes found; from a machine-learned potential, ±0.6 kcal/mol)

C=C/C=C/NC(C)=O < CC(=O)NC1C=CC1 < C/C(O)=N\C1C=CC1 < C=C1N[C@H]2C[C@H](C2)O1 < C[C@@]1(O)N[C@@H]2C=C[C@@H]21
0.0, 14.6, 28.1, 31.0, 44.2

CC1=CCSC(Br)C1=O < COC1=CSCC=C1Br < C=C/C(Br)=C(/C=S)OC < COC1=C=CCSC1Br
0.0, 24.6, 41.8, 58.5

CSCCOC=O < CSC1OCCO1 < C=COC(O)SC < COCCOC=S < CC1OCCOS1 < C=[S+][CH-]OCCO
0.0, 16.7, 23.6, 26.4, 30.8, 66.1

CC(C)S[C@@]1(F)CC[C@@H](C)O1 < C/C=C/CC(O)(F)SC(C)C < CC(O)C/C=C(\F)SC(C)C < CCC(C)O/C(F)=[S+]/[C-](C)C
0.0, 12.1, 17.0, 65.4

[BH3-][N+]#C/C=C\CCl < BC(=N)/C=C\CCl ≈ [BH3-]C#[N+]/C=C\CCl < [BH3-][NH+]=C=C/C=C/Cl
0.0, 8.6, 8.6, 21.9

C=CC(=C)B(O)O < OB(O)C1=CCC1 < CC/C=C1\OB1O
0.0, 9.8, 36.4

C=C(/C=C/Cl)CF < C=C1C[C@@H](Cl)[C@@H]1F < FCC1=CC(Cl)C1 < FC[C@H]1[C@H]2[C@H](Cl)[C@@H]12
0.0, 4.2, 8.4, 24.6

N=CC(O)C1(Cl)OC[SiH2]CO1 < N/C=C(/O)C1(Cl)OC[SiH2]CO1 < N[C@@H]1O[C@@H]1C1(Cl)OC[SiH2]CO1 < N=C/C(O)=C(/Cl)OC[SiH2]CO < N=C[C@@H](O)[C@]1(Cl)OC[SiH-]C[OH+]1
0.0, 3.6, 13.9, 14.0, 67.5

CPCOC1O[SiH2]S1 < CPCOC(=O)S[SiH3] < CPCOC(=S)O[SiH3] < OC1(S[SiH3])CPCO1
0.0, 2.9, 4.0, 11.1

CSC(C)(N)C(=O)O < COC(=O)C(C)(N)S < COC(O)(S)C(C)=N < CO[C@@]1(O)S[C@]1(C)N
0.0, 7.8, 26.2, 29.1